Loss of isocyanic acid, calculated reaction energy and barrier (gas phase, no zero-point energy; products apart; closed-shell steps only; ±0.6 kcal/mol)

(reaction energy, barrier; kcal/mol)
C[C@@H]1C[C@@]1(F)OC#N>>CC1=C(F)C1.N=C=O  20  52
C[C@@H]1C[C@@]1(F)OC#N>>CC1C=C1F.N=C=O  23  52
C[C@@H]1N[C@@H]1OC(N)=O>>C[C@@H]1N[C@@H]1O.N=C=O  21  56
CCC(Br)(CC(=N)O)OC>>CCC(C)(Br)OC.N=C=O  3  89
C[C@H](C#N)[C@@H](C)C(=N)O>>CCC(C)C#N.N=C=O  4  89